Computed activation energies (electronic energies, gas phase; relative to separate molecules; ±0.8 kcal/mol)

reaction, barrier (kcal/mol)
CC(O)C#N.FC1CNC1=S -> CC(O)C(=N)SC1=C(F)CN1 | 36.9
C=NC(OCSC)=C(C)C -> CSCOC1=NCC1(C)C | 32.6